Computed reactions, easiest found (gas phase, no zero-point energy; reactants and products apart; closed-shell steps only; from a machine-learned potential)

CCN1C[C@H](C)[C@](O)(C=O)C1
  C/C=N\C[C@H](C)[C@](C)(O)C=O   activation energy 91.5 ± 2.1 kcal/mol   energy change 6.3 ± 0.8 kcal/mol
  CCN(C)CC(C)C(=O)C=O   activation energy 96.4 ± 0.8 kcal/mol   energy change 10.3 ± 0.8 kcal/mol

C=NCC(=S)/C(=C/[SiH3])CS
  [SiH3]C1CNCC(=S)/C1=C\S   activation energy 42.5 ± 0.7 kcal/mol   energy change -18.7 ± 0.7 kcal/mol
  C=NCC(S)=C=C[SiH3].C=S   activation energy 54.4 ± 0.7 kcal/mol   energy change 40.6 ± 0.7 kcal/mol
  [SiH3]C1C(CS)=C2CN1CS2   activation energy 71.2 ± 2.4 kcal/mol   energy change 62.3 ± 0.8 kcal/mol

C#C[C@](O)(OC)[C@H](C)N
  C#CC(=O)C(C)N.CO   activation energy 46.6 ± 0.6 kcal/mol   energy change 11.1 ± 0.6 kcal/mol
  C=C=C(O)C(C)N.C=O   activation energy 49.2 ± 0.6 kcal/mol   energy change 12.9 ± 0.6 kcal/mol
  C=C=C(O)OC.CC=N   activation energy 55.1 ± 0.7 kcal/mol   energy change 21.7 ± 0.6 kcal/mol
  C=C=C(O)OC.C=CN   activation energy 58.2 ± 0.6 kcal/mol   energy change 24.7 ± 0.6 kcal/mol
  C#C.COC(=O)C(C)N   activation energy 62.1 ± 0.7 kcal/mol   energy change -2.1 ± 0.6 kcal/mol

CCC(=C(C)C)C(N)F
  CCC(C=N)=C(C)C.F   activation energy 35.4 ± 0.6 kcal/mol   energy change 10.2 ± 0.6 kcal/mol
  C.C=C(C)C(=C)C(N)F   activation energy 79.1 ± 2.1 kcal/mol   energy change 16.9 ± 0.6 kcal/mol
  CC(C)C1(C(N)F)CC1   activation energy 83.4 ± 2.1 kcal/mol   energy change 5.3 ± 0.6 kcal/mol

CC#C/N=C\P.FC1=CN=[PH]=C1F
  CC#C[N-][C@H](P)[C@@]1(F)[PH]#[N+]C=C1F   activation energy 26.2 ± 2.2 kcal/mol   energy change 23.8 ± 2.2 kcal/mol
  CC1=C=N[C@H](P)[C@@]2(F)PN=C[C@@]12F   activation energy 28.2 ± 0.9 kcal/mol   energy change -18.2 ± 0.9 kcal/mol
  CC(=C=NCP)p1ncc(F)c1F   activation energy 30.7 ± 2.2 kcal/mol   energy change -39.2 ± 0.9 kcal/mol
  CC=C=NC(P)C1=C(F)C(F)=[PH]=N1   activation energy 49.9 ± 0.9 kcal/mol   energy change -32.3 ± 0.9 kcal/mol

C#C/N=C/N=N.C[C@H]1C[C@@H]1C
  C#CN/C=N\NC1[C@H](C)[C@H]1C   activation energy 42.4 ± 0.8 kcal/mol   energy change -23.7 ± 0.8 kcal/mol